Easiest reactions found, calculated (gas phase, electronic energies; relative to the pair in contact; products in contact; machine-learned potential, ±2 kJ/mol)

**C=C/C=C/OC(C)=O.CC#[O+]**
  C=C/C=C/O/C(C)=[O+]\C(C)=O   barrier 8 kJ/mol, reaction energy -69 kJ/mol


**C=C(C)c1ccc(C)cc1.C[O-]**
  C=C([CH2-])c1ccc(C)cc1.CO   barrier 34 kJ/mol, reaction energy 24 kJ/mol  (hydrogen transfer between molecules)
  C=C(C)C1(OC)C=C[C-](C)C=C1   barrier 95 kJ/mol, reaction energy 65 kJ/mol  (addition)
  C=C(C)OC.Cc1cc[c-]cc1   barrier 199 kJ/mol, reaction energy 140 kJ/mol  (substitution at carbon)
  C=[C-]c1ccc(C)cc1.COC   barrier 245 kJ/mol, reaction energy 143 kJ/mol  (substitution at carbon)


**C=C/C=C/O.[C-]#N**
  C#N.C=C/C=C/[O-]   barrier 6 kJ/mol, reaction energy -1 kJ/mol  (hydrogen transfer between molecules)
  N#CC[CH-]/C=C/O   barrier 180 kJ/mol, reaction energy 136 kJ/mol  (addition)
  C=CC(C#N)[CH-]O   barrier 210 kJ/mol, reaction energy 200 kJ/mol  (addition)
  [CH2-]C(C#N)/C=C/O   barrier 222 kJ/mol, reaction energy 186 kJ/mol  (addition)